Calculated relative energies of isomers, kcal/mol (gas phase, electronic energies; best shapes found; from a machine-learned potential)

CO[C@H]1NS[C@@H](C)[C@H]1BS < COC1NSC(C)C12[BH2-][SH+]2 < CO/C=N/SC(C)C1[BH2-][SH+]1 < CCSNC(OC)C1=[S+][BH2-]1
0.0, 24.7 ± 0.7, 28.8 ± 0.7, 45.4 ± 0.7

CC=C=N < CC#CN < C=C=CN < C=C[C]N
0.0, 10.7 ± 0.3, 11.1 ± 0.3, 27.2 ± 0.3